Isomers by computed energy, kcal/mol (gas phase, no zero-point energy; best shapes found)

C=C1OC=Cc2nc(C)oc21  0.0
C=C1NC2=C(O1)C(=C)OC=C2  24.8 ± 0.8
C=C=C1OC(=C)N/C1=C/C=O  42.2 ± 0.8
C=[C-]/[NH+]=C1\C=COC(=C)C1=O  58.7 ± 0.8
C=[C-]/[O+]=C1/C(=C)OC=CC1=N  92.3 ± 2.1

---

C[C@H](CN)[C@H](C)CO  0.0
CCC(CO)CCN  4.0 ± 0.6
CCC(C)COCN  4.8 ± 0.6

---

CC(=S)C(=C=O)CC=O  0.0
CC(=O)OC#CC(C)=S  24.8 ± 0.6
C=COC(=C=O)C(C)=S  26.9 ± 0.6
CC(=C=C=O)SC1CO1  43.0 ± 0.6
CC(=S)C#COCC=O  48.4 ± 0.6
CC(=S)C#COC1CO1  64.7 ± 0.6
C=C(S)C#COC1CO1  71.5 ± 0.6
CC1=C([C@]23CO[C@H]2O3)S1  78.4 ± 0.6

---

CC(C)C/C(Br)=[N+](\N)[S-]  0.0
CC1(C)CC1(Br)N(N)S  5.2 ± 0.7
CC1(C)CC1(Br)N([NH3+])[S-]  30.9 ± 0.7

---

C=CC1NC(=O)C(=C)N1C  0.0
C=C1[C@@H]2C[C@@H](N=C2O)N1C  4.4 ± 0.7
C=C1C(=O)C=CC(N)N1C  6.9 ± 0.7
C=CC1(O)N=CN(C)C1=C  14.6 ± 0.7
C=C1N(C)[C@H]2C=C[C@]1(O)N2  25.0 ± 0.7

---

C/C(F)=C(/C)CF  0.0
C=C(F)C(C)CF  2.1 ± 0.5
C[C@]1(CF)C[C@@H]1F  12.0 ± 0.5

---

C=CC1SCC(=S)C(=O)S1  0.0
C=CC1SCC(=C=O)SS1  0.5 ± 0.7
C/C=C/SSC(=C=O)C=S  5.2 ± 0.7
C=CC(=S)SCC(=S)C=O  9.2 ± 0.7
C[C@H]1C(=O)C2=CS[C@@H]1SS2  22.0 ± 0.7
C=CC([S-])SCC(=S)C#[O+]  46.1 ± 2.1

---

CSCCNC=O  0.0
CSC/C=N/CO  21.5 ± 0.5
CSC/C=N\CO  25.6 ± 0.5
CSCCN1CO1  67.6 ± 0.5

---

C=C[C@H]1BC[C@](F)(CC)C1  0.0
C=CC(BC)/C=C(/F)CC  15.4 ± 0.7
BCC(F)(/C=C\C=C)CC  24.4 ± 0.7

---

Cc1cc(CF)c(C)o1  0.0
C=C/C=C(/CF)C(C)=O  18.8 ± 0.7
C=C=C/C(CF)=C(/C)O  38.8 ± 0.7
C=C(O)C1(CF)C=C1C  57.7 ± 0.7